Calculated start, saddle point and product (gas phase, electronic energies; from a machine-learned potential, ±3 kJ/mol)

OCNC1(F)OCNO1 → F.OC/N=C1/OCNO1 (loss of hydrogen fluoride)

Reactant (Å):
O 0.7 -1.7 -2.4
C 0.8 -1.9 -1.0
N 1.1 -0.7 -0.3
C 0.0 0.2 0.0
F -0.9 0.3 -1.1
O 0.4 1.4 0.4
C -0.4 1.8 1.5
N -1.4 0.8 1.6
O -0.8 -0.4 1.1
H -0.1 -1.1 -2.5
H 1.6 -2.6 -0.9
H -0.1 -2.3 -0.6
H 1.9 -0.2 -0.6
H 0.3 1.6 2.4
H -0.7 2.8 1.5
H -2.1 1.1 0.8

Transition state (Å), 170 kJ/mol above it:
O 1.0 -2.1 -2.3
C 0.5 -1.7 -1.1
N 1.0 -0.4 -0.8
C 0.5 0.1 0.3
F -1.1 0.8 -1.2
O 0.7 1.4 0.7
C -0.2 1.6 1.8
N -1.2 0.6 1.7
O -0.3 -0.5 1.2
H 0.5 -1.7 -3.0
H 1.0 -2.4 -0.4
H -0.6 -1.8 -1.0
H 0.4 0.3 -1.4
H 0.4 1.5 2.7
H -0.7 2.6 1.7
H -1.7 0.8 0.8

Product (Å), at 16 kJ/mol:
O 1.1 -2.0 -1.9
C 0.0 -1.6 -1.2
N 0.1 -0.2 -0.9
C -0.1 0.2 0.3
F 0.9 0.6 -3.2
O -0.1 1.5 0.7
C -0.1 1.5 2.1
N -0.8 0.3 2.4
O -0.4 -0.6 1.4
H 1.2 -1.5 -2.7
H -0.1 -2.2 -0.3
H -0.9 -1.7 -1.8
H 0.6 0.5 -2.3
H 1.0 1.4 2.4
H -0.5 2.4 2.5
H -1.8 0.5 2.3

Changing bonds at start, saddle and product (Å; atoms numbered as listed): N3–H13 1.01, 1.10, 1.67; C4–F5 1.42, 2.26, 3.66; F5–H13 2.78, 1.53, 0.95